Isomers, calculated energies in kJ/mol (electronic energies, gas phase; best shapes found; machine-learned potential, ±3 kJ/mol)

C=C=C(N)S/N=C/N  0
C=C=C(N)SNC=N  4
C#CC1(N)SN1CN  84

CSCC[C@]1(Cl)CNS[C@@H]1C  0
CSCC[C@H]1[C@@H](Cl)NS[C@@H]1C  4
CSCC[C@@]1(C)CNS[C@H]1Cl  15
C=NS[C@H](C)[C@H](Cl)CCSC  59
C=CC(Cl)(CCSC)CNS  92

CP(C)C1C=COCC1  0
CC1OCC=C1P(C)C  10
C=CC(CC=O)P(C)C  27
C=COC/C=C/P(C)C  91

COC(C(C)=S)=C1COC1  0
CO/C(C1=COC1)=C(\C)S  9
COC=C=C(OC)C(C)=S  22
COC1=C(C)[SH+]C/C1=C\[O-]  29